Addition: 6 computed examples (electronic energies, gas phase; relative to separate molecules; closed-shell steps only; machine-learned potential)

barrier, reaction energy in kcal/mol
BO.C=CC(=O)CP(C)C → CC(BO)C(=O)CP(C)C: 15.8 ± 0.7, -37.4 ± 0.7
CC(=O)/C=C\CC#N.S → C/C(O)=C/C(S)CC#N: 23.1 ± 0.7, -11.8 ± 0.6
Br.C/C=C/C(C)=O → CCC(Br)C(C)=O: 38.5 ± 0.5, -17.2 ± 0.5
C=CCCC(=O)C=C.O → C=CCCC(O)(O)C=C: 40.7 ± 0.4, -5.5 ± 0.4
C=CC(=O)CCCl.Cl → C/C=C(/CCCl)OCl: 52.1 ± 2.1, 35.2 ± 0.6
CC(=O)/C=C/C1CCC1.c1ccncc1 → CC(=O)C(C=C1CCC1)N1C=CC=CC1: 56.2 ± 1.1, 18.3 ± 1.1